Calculated reactions, lowest barriers found (gas phase, no zero-point energy; products apart; closed-shell steps only)

Reactant: N=C(COc1ccccc1)OCF
Product: C=C(NC1C=CC=CC1=O)OCF
Reaction energy: 25 ± 1 kcal/mol
Barrier: 60 ± 1 kcal/mol

Reactant: N=C(COc1ccccc1)OCF
Product: N=C(C=O)OCF.c1ccccc1
Reaction energy: 11 ± 1 kcal/mol
Barrier: 87 ± 2 kcal/mol